Loss of water: 23 computed examples (gas phase, no zero-point energy; products apart; closed-shell steps only; machine-learned potential)

(barrier, reaction energy; kcal/mol)
CC[C@@H](CO)[C@@H](C)O | C=CC(CC)CO.O | 69.4 ± 0.3 | 16.1 ± 0.3
CCC1=C(CS)C1O | CCC1=CC/1=C\S.O | 62.1 ± 0.6 | 17.9 ± 0.6
C#C[C@@](C)(F)[C@H](N)CO | C#CC(C)(F)C(=C)N.O | 76.2 ± 0.7 | 10.0 ± 0.6
OC1CSCO1 | C1=CSCO1.O | 69.5 ± 0.5 | 19.0 ± 0.4
CCC(C)(O)/C=C/O | CCC(C)=C=CO.O | 74.1 ± 0.3 | 26.6 ± 0.3
CC[SiH]1C=CCN1O | CC[SiH]1C=CC=N1.O | 56.7 ± 0.6 | -26.9 ± 0.6
CC/C(C=C=N)=C/CO | C=CC(=C=C=N)CC.O | 57.7 ± 0.6 | 21.2 ± 0.6
C/C=C(/C)[C@@]1(O)C[C@H]1C | C=C/C(C)=C1/CC1C.O | 69.9 ± 0.4 | 18.5 ± 0.4
C[C@@H]1CN[C@H](CCO)C1 | C=C[C@@H]1C[C@H](C)CN1.O | 75.0 ± 0.6 | 15.1 ± 0.6
CC(C)C(N)(O)CS | CC(C)C(=N)CS.O | 56.7 ± 0.6 | 13.4 ± 0.6
CCCC(O)=C=C(N)O | CCCC#CC(=N)O.O | 34.1 ± 0.6 | 4.2 ± 0.6
O/C=C1/[C@H](Cl)OC[C@@H]1O | O.O=CC1=CCOC1Cl | 34.9 ± 0.6 | 5.7 ± 0.6
O=CC/C(OO)=C(/O)CO | O.O=CCC(=O)C(=O)CO | 6.0 ± 0.4 | -60.9 ± 0.4
CC/C(Cl)=C(\C(C)O)N(C)O | C=N/C(=C(\Cl)CC)C(C)O.O | 55.1 ± 0.8 | -27.2 ± 0.8
CCC(C)(O)/C=C/O | C/C=C(C)/C=C/O.O | 71.3 ± 0.3 | 10.1 ± 0.3
CC(O)(C=N)C=N | CC(=C=N)C=N.O | 90.6 ± 0.5 | 18.4 ± 0.5
C/C(O)=N/C(C)(C)N=O | C=C=NC(C)(C)N=O.O | 73.3 ± 0.6 | 32.1 ± 0.6
CCC(C)(O)/C=C/O | C=C(/C=C/O)CC.O | 69.9 ± 0.3 | 11.4 ± 0.3
OCC/C=C/CS | C=C/C=C/CS.O | 69.7 ± 0.5 | 8.6 ± 0.5
C=NC(C)(O)/C=C(/C)N | C=NC(=C)/C=C(/C)N.O | 72.0 ± 0.6 | 13.3 ± 0.6
N#CC(O)(/C=C/N)CN | N#CC(=C=CN)CN.O | 82.6 ± 0.6 | 28.0 ± 0.6
OCC1=C(F)CS1 | C=C1SC=C1F.O | 73.0 ± 0.5 | 12.3 ± 0.5
N[C@@]1(O)CN[C@@H]2C[C@@H]21 | N=C1CN[C@@H]2C[C@H]12.O | 50.8 ± 0.6 | 9.8 ± 0.6